Loss of acetylene, calculated reaction energy and barrier (electronic energies, gas phase; products apart; closed-shell steps only; from a machine-learned potential)

(reaction energy, barrier; kJ/mol)
C=CC(C)(N=N)C(C)C>>C#C.C/C(=N\N)C(C)C  125 ± 3  253 ± 3
C=CCCSC>>C#C.CCSC  157 ± 2  481 ± 2
C=CC/C(S)=C/CO>>C#C.C=C(S)CCO  160 ± 2  302 ± 2
C=CC(C=N)C=S>>C#C.N/C=C\C=S  95 ± 2  248 ± 2
C#CCC(C)(O)C#C>>C#C.C#CCC(C)=O  57 ± 1  345 ± 1
C=CC1C=C(F)CCC1>>C#C.FC1C=CCCC1  167 ± 3  321 ± 3
C=CO/N=C/C(=O)CC>>C#C.CCC(=O)CN=O  212 ± 3  330 ± 3
C=C[C@]1(N=O)CS[C@@H](C)N1C>>C#C.CC1SC/C(=N\O)N1C  58 ± 3  214 ± 3
C#CCCCC1CCC1>>C#C.C=CCC1CCC1  118 ± 2  467 ± 2
C=CONN(C)CC>>C#C.CCN(C)NO  140 ± 2  364 ± 2
C#CC1C=C(C)NC1>>C#C.CC1=NCC=C1  62 ± 2  249 ± 2
C#CCCOP(=O)(OC)OC>>C#C.C=COP(=O)(OC)OC  115 ± 3  489 ± 3